Lowest calculated barriers found (gas phase, no zero-point energy; relative to separate molecules; ±4 kJ/mol)

From CC#CC(O)F.N=C/C=C/CO

| product | barrier (kJ/mol) | reaction energy (kJ/mol) |
|---|---|---|
| C=C=C([C@H](C=N)CCO)[C@@H](O)F | 142 | -93 |